Calculated reaction path (gas phase, electronic energies; machine-learned potential, ±0.02 eV)

O[SiH2]N1C[C@@H]2SS[C@@H]21 → O[SiH2]N1CC2C1S2=S ([1,2] shift of a group)

15
reactant, positions in Å
O -0.189 -1.965 1.679
Si 0.151 -1.896 0.080
N 0.347 -0.301 -0.532
C 1.206 0.785 0.003
C 0.071 1.788 -0.269
S -0.992 2.163 1.167
S -2.199 0.662 0.286
C -0.737 0.609 -0.854
H -0.966 -1.475 1.955
H -0.935 -2.464 -0.740
H 1.416 -2.627 -0.059
H 1.481 0.688 1.053
H 2.099 0.947 -0.601
H 0.290 2.665 -0.870
H -1.076 0.592 -1.886

15
transition state, 1.29 eV above the reactant
O -0.177 -1.785 1.567
Si 0.323 -1.966 0.048
N 0.553 -0.303 -0.580
C 1.285 0.878 -0.010
C 0.009 1.695 -0.340
S -1.080 1.672 1.169
S -2.940 1.175 0.470
C -0.454 0.449 -0.960
H -0.853 -1.117 1.745
H -0.651 -2.526 -0.897
H 1.614 -2.651 0.053
H 1.521 0.772 1.045
H 2.165 1.101 -0.608
H 0.029 2.644 -0.862
H -1.377 0.136 -1.427

15
product, 0.75 eV relative to the reactant
O 0.256 -1.970 1.848
Si 0.531 -1.934 0.239
N 0.459 -0.361 -0.468
C 1.189 0.888 -0.094
C -0.067 1.679 -0.461
S -1.454 1.293 0.697
S -2.998 2.299 0.019
C -0.693 0.387 -0.820
H -0.622 -1.769 2.172
H -0.476 -2.706 -0.508
H 1.902 -2.427 0.087
H 1.515 0.945 0.942
H 2.023 1.084 -0.767
H -0.153 2.646 -0.932
H -1.450 0.120 -1.543

Changing bonds at start, saddle and product (Å; atoms numbered as listed): S7-C8 1.85, 2.96, 3.11; S6-C8 2.56, 2.53, 1.92